Isomers, calculated energies in kcal/mol (gas phase, electronic energies; best shapes found; from a machine-learned potential, ±0.6 kcal/mol)

C[C@@]1(C=O)P[C@@]1(N)C=O < CC(P)(C=O)C(N)=C=O < C[C@@]1(C(N)=C=O)P[C@@H]1O < C[C@@]1(P)C(=C=O)N[C@H]1O
0.0, 11.1, 20.3, 29.2

C=C1SC(C)CC1=O < C=C1SC(CC)C1=O < C=C/C=C(\O)C(C)=S < C/C=C/C(=O)C(C)=S < C=C1SC1(O)/C=C/C < CC=C=C(O)C(C)=S
0.0, 14.3, 15.9, 16.4, 35.7, 40.6